Addition, calculated barrier and reaction energy (electronic energies, gas phase; relative to separate molecules; closed-shell steps only; from a machine-learned potential)

(barrier, reaction energy; kcal/mol)
O=C/C=C/CO.Oc1ccccc1>>O=C1C=CC=C[C@H]1[C@H](O)/C=C/CO  24.7 ± 0.5  +5.8 ± 0.5
C1=CCC=C1.CP(C)CN>>CP(C)CNC1C=CCC1  41.1 ± 0.7  -14.4 ± 0.7
NCc1cccs1.S>>NCC1=CC(S)CS1  44.9 ± 0.6  -2.4 ± 0.6
C#N.NCc1ccncc1>>N=CC1C=C(CN)C=C=N1  100.0 ± 0.9  +63.0 ± 0.8
C=COC.NCC(N)=O>>COC(C)NCC(N)=O  54.5 ± 0.6  -21.1 ± 0.6
C#[N+][O-].CN>>NC/C=N\O  48.2 ± 0.4  -34.1 ± 0.4